Calculated relative energies of isomers, kJ/mol (gas phase, no zero-point energy; best shapes found; machine-learned potential, ±2 kJ/mol)

isomer,energy
O=C1CN=C(O)N1,0
O=C1CN=CON1,236
OC1=NOC=NC1,242
OC1=CN=CON1,314
NO/C=N\C=C=O,381

isomer,energy
C[C@H]1[C@@H](C=S)CN(S)[C@@H]1Cl,0
C[C@H]1CCN(S)[C@@]1(Cl)C=S,10
C[C@H]1[C@@H]2CN(S)[C@@]1(Cl)[C@H]2S,68